Calculated reaction energies (gas phase, electronic energies; reactants and products apart; closed-shell steps only)

reaction, reaction energy (kcal/mol)
NC1CCCS1>>N=CCCCS,14.5 ± 0.4
NC1CCCS1>>C1=CSCC1.N,15.7 ± 0.4
NC1CCCS1>>C=CCC(N)S,19.7 ± 0.4
NC1CCCS1>>CCCSC=N,11.4 ± 0.4
NC1CCCS1>>NC1CCSC1,1.3 ± 0.4
NCOC(N)=S.S=NOC1CN1>>N=C(OCN)SN(S)OC1CN1,8.8 ± 0.8
CCC(N)(CCCO)ON>>CCC(=N)CCCO.NO,14.6 ± 0.7
CCC(N)(CCCO)ON>>C/C=C(/CCCO)ON.N,21.2 ± 0.7
CCC(N)(CCCO)ON>>C[C@@H](N)[C@@](N)(O)CCCO,-38.6 ± 0.7
CCC(N)(CCCO)ON>>CCC(=N)ON.CCCO,11.8 ± 0.7
CCC(N)(CCCO)ON>>C=O.CCC(N)(CC)ON,18.4 ± 0.7
CCC(N)(CCCO)ON>>CC.N=C(CCCO)ON,11.6 ± 0.7
CCC1(Br)C=NC1=N>>CC/C(Br)=C\N=C=N,-10.0 ± 0.6
CCC1(Br)C=NC1=N>>CCC1(Br)[C]NN=C1,25.3 ± 0.6
CCC1(Br)C=NC1=N>>[C-]#[N+]C(=N)C(Br)CC,-2.7 ± 0.6
CCC1(Br)C=NC1=N>>CCC(Br)(C#N)C=N,-18.4 ± 0.6
C=COC(=C)C(Cl)CO>>C#C.CC(=O)C(Cl)CO,18.5 ± 0.6
C=COC(=C)C(Cl)CO>>C#CC(Cl)CO.CC=O,23.1 ± 0.6
C=COC(=C)C(Cl)CO>>C=C=C(Cl)CO.CC=O,22.6 ± 0.6
C=COC(=C)C(Cl)CO>>C=COC(=C)C(=C)Cl.O,11.2 ± 0.6
C=COC(=C)C(Cl)CO>>C=COC(=C)CCl.C=O,21.5 ± 0.6
CC(C)(N)/C(F)=N\N>>C.C/C(N)=C(/F)N=N,19.2 ± 0.6
CC(C)/C(S)=C/CCO>>C=CC(S)C(C)C.C=O,22.6 ± 0.6
CC(C)/C(S)=C/CCO>>CC(C)C(=S)CCCO,-1.0 ± 0.6
CC(C)/C(S)=C/CCO>>C=CC(=S)C(C)C.CO,22.2 ± 0.6
CC(C)/C(S)=C/CCO>>CC(C)C1(S)CCCO1,-10.7 ± 0.6
CC(C)/C(S)=C/CCO>>C=C/C=C(\S)C(C)C.O,8.7 ± 0.6
CC(C)/C(S)=C/CCO>>C/C=C(\S)C(C)C.C=O,19.2 ± 0.6
C[Si](C)(C)CC#[N+][B-](F)(F)F>>C[Si](C)(C)C/C(F)=N/B(F)F,22.6 ± 0.8
C[Si](C)(C)CC#[N+][B-](F)(F)F>>C=C=[NH+][B-](F)(F)F.C=[Si](C)C,81.1 ± 0.8
C[Si](C)(C)CC#[N+][B-](F)(F)F>>C[Si](C)(C)C=C=[NH+][B-](F)(F)F,17.7 ± 0.8